[1,4] hydrogen shift, calculated (electronic energies, gas phase; closed-shell steps only; ±2 kJ/mol)

reaction energy in kJ/mol
- CN(O)C(S)=C=N → CN(O)C([S-])=C=[NH2+]: -18
- C/C(O)=C\N(C)S → CC(O)/C=[N+](/C)[S-]: -23
- NC/C(NP)=C1\CN1 → NC/C(=[NH+]/[PH-])C1CN1: +3
- CCC(O)=C=S → CCC([O-])=C=[SH+]: +103
- CCC1=N[SH+][BH2-]C1 → CCC1C[BH-]=[SH]#[N+]1: +136
- COC(=O)c1ccon1 → C=[O+][C-](O)c1ccon1: +269